Calculated reactions, lowest barriers found (gas phase, no zero-point energy; products apart; closed-shell steps only; machine-learned potential)

# C=C1C(=O)C(P)=C1Cl
  C=C=C(Cl)C(P)=C=O   barrier 150 ± 2 kJ/mol   ΔE 62 ± 2 kJ/mol  (ring opening)
  C=C1C(=O)[C@H]2P[C@@]12Cl   barrier 187 ± 9 kJ/mol   ΔE 6 ± 2 kJ/mol
  CC1=C(Cl)C(=P)C1=O   barrier 257 ± 3 kJ/mol   ΔE -22 ± 2 kJ/mol  ([1,5] hydrogen shift)


# CC[C@H](F)[C@@](F)(Br)[C@H](C)Cl
  C=C[C@](F)(Br)[C@@H](F)CC.Cl   barrier 249 ± 3 kJ/mol   ΔE 90 ± 3 kJ/mol  (loss of hydrogen chloride)
  CC/C(F)=C(\Br)C(C)Cl.F   barrier 300 ± 3 kJ/mol   ΔE 55 ± 3 kJ/mol  (loss of hydrogen fluoride)
  CCC(F)/C(Br)=C(\C)Cl.F   barrier 321 ± 3 kJ/mol   ΔE 64 ± 3 kJ/mol  (loss of hydrogen fluoride)